Computed reactions, easiest found (gas phase, electronic energies; products apart; closed-shell steps only; machine-learned potential, ±0.9 kcal/mol)

reaction, barrier, reaction energy (kcal/mol)
CC(=O)ONCc1ccc(Cl)cc1>>CC(=O)O.N=Cc1ccc(Cl)cc1  43  -26
CC(=O)ONCc1ccc(Cl)cc1>>CONCc1ccc(Cl)cc1.[C-]#[O+]  104  28